[1,5] hydrogen shift, calculated (gas phase, no zero-point energy; closed-shell steps only; machine-learned potential, ±2 kJ/mol)

reaction energy, barrier in kJ/mol
C=CC1=NCN=CS1>>C/C=C1\N=CN=CS1  -9  323
C=C/C(=C\NCC)OC>>C/C=C(\C=N\CC)OC  -25  127
OCC1=NC(F)=NCC1>>OCC1=CCNC(F)=N1  2  229
CC/C=C(\C#CC=N)NS>>C/C=C\C(=C=CC=N)NS  1  191
C=C(C)/C=C(\O)CCN>>CC(C)=C/C(O)=C\CN  27  376
C=C(OC)/C(S)=C\C>>C=C/C(S)=C(\C)OC  2  166
C=NC1=C(O)C1>>C/N=C1/CC1=O  -35  141
C=C/C(SC)=C(\O)S>>C/C=C(/SC)C(=O)S  -65  86
C=C1NCCC=C1C>>CC1=C(C)NCC=C1  6  285
CC1=NC=CCC1>>CC1=CCCC=N1  8  194
CC(=C=N)/N=C(\C)CN>>C=C(CN)/N=C(/C)C=N  -33  146
NC=C=C/C=C\O>>N/C=C\C=C/C=O  -93  60
CC1=CC(NN)N=N1>>CC1=NN=C(NN)C1  -69  111
CC(C)=C(C)/C=C\F>>C=C(C)/C(C)=C\CF  2  170
C=NC(=C)/C(=C\C)C(=N)N>>C=C/C(C(=N)N)=C(/C)N=C  -9  282